Computed activation energies (gas phase, no zero-point energy; closed-shell steps only)

reaction, barrier (kcal/mol)
NC/C=C/B(O)O>>N[C@H]1C[C@@H]1B(O)O  63.7 ± 0.6
NC/C=C/B(O)O>>C=CCN.O=BO  66.7 ± 0.5
NC/C=C/B(O)O>>OB(O)CC1CN1  71.3 ± 0.5
NC/C=C/B(O)O>>C=CC(N)B(O)O  71.4 ± 2.1
NC/C=C/B(O)O>>[NH3+]C/[C-]=C/B(O)O  73.4 ± 0.5
NC/C=C/B(O)O>>N/C=C/CB(O)O  75.1 ± 0.5
NC/C=C/B(O)O>>NCCC1OB1O  75.8 ± 0.5
CC(=O)N/C=C/B(O)O>>C/C(O)=N\C=C\B(O)O  47.8 ± 0.6
CC(=O)N/C=C/B(O)O>>C=C(O)N/C=C/B(O)O  68.5 ± 0.6
CC(=O)N/C=C/B(O)O>>C=C=O.N=CCB(O)O  70.4 ± 0.7
CC(=O)N/C=C/B(O)O>>CC(=O)/N=C/CB(O)O  73.6 ± 0.6
CC(=O)N/C=C/B(O)O>>CC(=O)/N=C\CB(O)O  78.8 ± 0.6
CC(=O)N/C=C/B(O)O>>C.O=C=N/C=C/B(O)O  85.6 ± 0.6
CO/C=C/B(O)O>>C=COC.O=BO  63.6 ± 0.5
CO/C=C/B(O)O>>COCC1OB1O  79.0 ± 0.5
CO/C=C/B(O)O>>C#CB(O)O.CO  79.9 ± 0.5
CO/C=C/B(O)O>>C=[O+]CC=[B-](O)O  82.7 ± 0.5
CS(=O)/C=C/B(O)O>>CS(=[OH+])#CC=[B-](O)O  48.5 ± 0.6
CS(=O)/C=C/B(O)O>>C=S(=[OH+])=CC=[B-](O)O  51.3 ± 0.6
CS(=O)/C=C/B(O)O>>C=S(=O)=CCB(O)O  73.7 ± 0.6
C#CC/C=C/B(O)O>>C#CB(O)O.C=C=C  59.7 ± 0.6
C#CC/C=C/B(O)O>>OB(O)C1C=CC=C1  67.3 ± 0.6
C#CC/C=C/B(O)O>>OB(O)/C=C/C1C=C1  71.3 ± 0.6
C#CC/C=C/B(O)O>>OB(O)[C@@H]1[C@@]23C[C@]12C3  88.3 ± 0.6
CC(=O)/C=C/B(O)O>>C/C(O)=C/C1OB1O  54.1 ± 0.6
CC(=O)/C=C/B(O)O>>CC1=CC(B(O)O)O1  54.4 ± 0.6
CC(=O)/C=C/B(O)O>>C=C(O)/C=C/B(O)O  67.9 ± 0.6
CC(=O)/C=C/B(O)O>>CC1(O)C=C1B(O)O  68.7 ± 0.6
CC(=O)/C=C/B(O)O>>CC(=O)CC1OB1O  72.3 ± 0.6
CC(=O)/C=C/B(O)O>>CC(O)=C=CB(O)O  73.1 ± 0.6
CC(=O)/C=C/B(O)O>>O=C1CC1CB(O)O  79.7 ± 2.1
CC(=O)/C=C/B(O)O>>O=C1CC(B(O)O)C1  82.5 ± 0.6
CC(=O)/C=C/B(O)O>>CC1(OB(O)O)C=C1  86.0 ± 0.6
OB(O)/C=C/C1CO1>>C=[O+]/C=C/C=[B-](O)O  48.0 ± 2.1
OB(O)/C=C/C1CO1>>C=[O+]/C=C\C=[B-](O)O  53.6 ± 2.1
OB(O)/C=C/C1CO1>>CC(=O)/C=C/B(O)O  63.7 ± 2.1
OB(O)/C=C/C1CO1>>OCC=C=CB(O)O  72.0 ± 0.6
OB(O)/C=C/C1CO1>>OB1O[C@H]1C[C@@H]1CO1  77.3 ± 0.6
OB(O)/C=C/c1ccco1>>OB1OC1Cc1ccco1  75.8 ± 0.7
OB(O)/C=C/c1ccco1>>OB1OC1/C=C1/CC=CO1  85.3 ± 0.7
OB(O)/C=C/c1ccco1>>C=C=CC(=O)/C=C/B(O)O  95.7 ± 0.7